Retro-[2+2] cycloaddition: 6 computed examples (gas phase, no zero-point energy; products apart; closed-shell steps only)

barrier, reaction energy in eV
CC[C@@]12C[C@@H]1CO2 → C=O.CCC1=CC1: 2.87 ± 0.01, 1.35 ± 0.01
O=C(Br)SC1(NO)CCO1 → C=C.O=C(Br)SC(=O)NO: 2.52 ± 0.03, 0.00 ± 0.03
CC[C@@]1(Br)N=N[C@@H]1SC → CC/C(Br)=C/SC.N#N: 1.24 ± 0.09, -2.52 ± 0.03
O=C(Br)C1CCC1 → C=C.C=CC(=O)Br: 2.62 ± 0.09, 1.04 ± 0.02
CP1CC(C(C)(C)C2=[O+][BH2-]2)S1 → C=CC(C)(C)C1=[O+][BH2-]1.CP=S: 2.67 ± 0.09, 1.13 ± 0.03
CC1(F)NCN1 → C=N.CC(=N)F: 2.13 ± 0.02, 0.28 ± 0.02